Calculated reactions (electronic energies, gas phase; closed-shell steps only)

reaction, barrier (kcal/mol)
Nc1ccc(N)o1>>N/C([O-])=C/C=C=[NH2+],31.3 ± 0.5
Nc1ccc(N)o1>>N=C1CC=C(N)O1,76.3 ± 0.5
Nc1ccc(N)o1>>N=C1C=CC(N)O1,87.3 ± 0.5
C=C[C@@]1(O)C[C@@]1(C)P>>C/C=C(/O)CC(C)=P,25.0 ± 0.7
C=C[C@@]1(O)C[C@@]1(C)P>>C=C(P)C/C(O)=C\C,44.7 ± 2.1
C=C[C@@]1(O)C[C@@]1(C)P>>C[C@@]12C[C@]1(O)CCP2,49.6 ± 2.1
C=C[C@@]1(O)C[C@@]1(C)P>>C=C=C(O)CC(C)P,52.7 ± 0.6
CC(C)N1CCCN(C)C1>>C=NCCCN(C)C(C)C,87.9 ± 0.7
C=C(C[SiH3])C(=O)P(C)N>>C=C1CC1(O[SiH3])P(C)N,47.7 ± 0.6
C=C(C[SiH3])C(=O)P(C)N>>CP(N)C(=O)C1(C)C[SiH2]1,53.4 ± 0.6
C=C(C[SiH3])C(=O)P(C)N>>C/C(C[SiH3])=C(/[O-])P(C)#[NH+],55.4 ± 0.7
C=C(C[SiH3])C(=O)P(C)N>>C=PN.CC(=C=O)C[SiH3],58.3 ± 0.6
C=C(C[SiH3])C(=O)P(C)N>>C=C(C[SiH3])C1(O)CP1N,66.2 ± 2.1
C=C(C[SiH3])C(=O)P(C)N>>CP(N)/C(O)=C1\CC1[SiH3],66.5 ± 2.1
C=C=NC(=C)C#CN1CO1>>C=C=C=C(CC#N)N1CO1,20.6 ± 0.7
C=C=C(C)C(F)OCC>>C=C/C(C)=C/F.CC=O,51.7 ± 0.6
C=C=C(C)C(F)OCC>>C=C/C(C)=C\F.CC=O,52.1 ± 0.6
C=C=C(C)C(F)OCC>>C#C/C(C)=C\OCC.F,60.6 ± 0.7
C=C=C(C)C(F)OCC>>C=C.C=C=C(C)C(O)F,69.4 ± 0.6